Isomers by computed energy, kcal/mol (gas phase, electronic energies; best shapes found; machine-learned potential, ±0.6 kcal/mol)

O=C(OC#CF)C(O)CO < O=C1O[C][C@H](F)O[C@H]1CO < O[C@H]1CO[C@]1(O)OC#CF < OC[C@H]1O[C@@]1(O)OC#CF
0.0, 0.6, 19.7, 31.0

[SiH3]Cc1ccco1 < [SiH3]/C=C1/C=CCO1 < [SiH3]/C=C1\C=CCO1 < C=C=C/C=C\O[SiH3] < O=CCC=C=C[SiH3] < O/C=C\C=C=C[SiH3] < C1=CC2(C[SiH2]2)OC1 < [SiH2-]CC1=[O+]C=CC1
0.0, 11.4, 11.5, 17.7, 31.4, 33.8, 36.4, 48.6

COCC[SiH](C)F < COCCC[SiH2]F < COCC[SiH2]CF
0.0, 13.2, 63.3

CC(=O)[SiH2]CS(C)(=O)=O < C=C(O)[SiH2]CS(C)(=O)=O < C=S(C)(=O)O[SiH2]C(C)=O < CC(=O)[SiH2]C=S(C)(=O)O < CC1(O)OS(C)(=O)=C[SiH2]1 < C=S1(=O)C[SiH2]C(C)(O)O1 < C=S(=O)(O)C[SiH2]C(C)=O
0.0, 4.5, 23.2, 31.7, 35.5, 43.0, 49.0

FC1=CC(CS)=NC1 < C=NC1=CC(F)SC1 < C=NC1C=C(F)SC1 < FC#CC1CSCN1 < C=NC(C#CF)CS
0.0, 5.8, 12.3, 44.8, 59.2

F[SiH2]Cc1ccccc1 < F[SiH2]C=C1C=CCC=C1 < C=C1C=CC([SiH2]F)C=C1 < F[SiH2]/C=C1/C=CC=CC1 < F[SiH]1CC12C=CCC=C2 < F[SiH2]CC1=C=CC=CC1
0.0, 27.6, 27.9, 30.9, 48.3, 75.9